Computed reactions, easiest found (gas phase, no zero-point energy; products apart, ions in contact; closed-shell steps only)

Reactions of CC(C)/C(Cc1cccs1)=N\O
1. CC(C)/C(Cc1cccs1)=[NH+]\[O-]; Ea = 232 ± 4 kJ/mol   ΔE +41 ± 4 kJ/mol  ([1,2] hydrogen shift)
2. C=C1C=CC=[S+]1.CC(C)C#N.[OH-]; Ea = 284 ± 9 kJ/mol   ΔE +239 ± 9 kJ/mol
3. C.C/C=C(/Cc1cccs1)N=O; Ea = 331 ± 4 kJ/mol   ΔE +136 ± 4 kJ/mol  (loss of methane)
4. CC(C)C(Cc1cccs1)N=O; Ea = 346 ± 4 kJ/mol   ΔE +73 ± 4 kJ/mol  ([1,3] hydrogen shift)

---

Reactions of C=CC/C(CC1CO1)=N\O
1. C=CC/C(CC(C)=O)=N\O; Ea = 268 ± 9 kJ/mol   ΔE -119 ± 3 kJ/mol
2. C=CC/C(CCC=O)=N\O; Ea = 277 ± 9 kJ/mol   ΔE -89 ± 3 kJ/mol

---

Reactions of COC/C(=N/O)SC
1. COCC#[N+][O-].CS; Ea = 205 ± 2 kJ/mol   ΔE +150 ± 2 kJ/mol  (loss of methanethiol)
2. COC/C(=[NH+]/[O-])SC; Ea = 250 ± 2 kJ/mol   ΔE +50 ± 2 kJ/mol  ([1,2] hydrogen shift)
3. C=C(NO)SC.C=O; Ea = 265 ± 2 kJ/mol   ΔE +100 ± 2 kJ/mol  (loss of formaldehyde)
4. C.COCC(=S)N=O; Ea = 313 ± 2 kJ/mol   ΔE +171 ± 9 kJ/mol  (loss of methane)

---

Reactions of O=C(O)CC/C(Cl)=N/O
1. O=C1CCC(Cl)(NO)O1; Ea = 193 ± 3 kJ/mol   ΔE +18 ± 3 kJ/mol
2. Cl.O=C1CC/C(=N/O)O1; Ea = 247 ± 3 kJ/mol   ΔE +45 ± 3 kJ/mol  (loss of hydrogen chloride)
3. ONC1(Cl)CC=C(O)O1; Ea = 252 ± 3 kJ/mol   ΔE +122 ± 3 kJ/mol
4. O=C(O)C/C=C(\Cl)NO; Ea = 299 ± 3 kJ/mol   ΔE +69 ± 3 kJ/mol  ([1,3] hydrogen shift)
5. O/N=C(\Cl)CC=C(O)O; Ea = 316 ± 3 kJ/mol   ΔE +103 ± 3 kJ/mol  ([1,3] hydrogen shift)

---

Reactions of CS(=O)(=O)C/C(F)=N\O
1. CS1(=O)(O)CC(F)=NO1; Ea = 189 ± 3 kJ/mol   ΔE +168 ± 3 kJ/mol
2. CS(=O)(O)=C/C(F)=N\O; Ea = 248 ± 3 kJ/mol   ΔE +148 ± 3 kJ/mol  ([1,3] hydrogen shift)
3. C=S(=O)(O)C/C(F)=N\O; Ea = 272 ± 3 kJ/mol   ΔE +196 ± 3 kJ/mol  ([1,3] hydrogen shift)

---

Reactions of CC(=O)/C(CC(N)=O)=N/O
1. CC(=O)C1=NOC(N)(O)C1; Ea = 141 ± 3 kJ/mol   ΔE +33 ± 3 kJ/mol
2. CC(=O)C1=NOC(=O)C1.N; Ea = 176 ± 3 kJ/mol   ΔE +45 ± 3 kJ/mol  (loss of ammonia)
3. CC(=O)/C(CC(=N)O)=N/O; Ea = 201 ± 3 kJ/mol   ΔE +55 ± 3 kJ/mol  ([1,3] hydrogen shift)
4. C=C1OC(N)(O)C/C1=N\O; Ea = 215 ± 3 kJ/mol   ΔE +91 ± 3 kJ/mol
5. CC1(O)NC(=O)C/C1=N\O; Ea = 223 ± 3 kJ/mol   ΔE -5 ± 3 kJ/mol
6. C=C(O)/C(CC(N)=O)=N/O; Ea = 303 ± 3 kJ/mol   ΔE +36 ± 3 kJ/mol  ([1,3] hydrogen shift)
7. CC(=O)/C(C)=N/O.N=C=O; Ea = 354 ± 3 kJ/mol   ΔE +65 ± 3 kJ/mol  (loss of isocyanic acid)